Calculated reactions, lowest barriers found (gas phase, no zero-point energy; relative to separate molecules; products apart, ions in contact; closed-shell steps only; from a machine-learned potential)

Br.CS(=O)(=O)COP(=O)(O)O

| product | barrier (kJ/mol) | reaction energy (kJ/mol) | kind |
|---|---|---|---|
| CS(=O)(=O)CO[P+](O)(O)O.[Br-] | -9 ± 3 | -28 ± 3 | hydrogen transfer between molecules |

C=NN/C(CC)=N\OCC

| product | barrier (kJ/mol) | reaction energy (kJ/mol) | kind |
|---|---|---|---|
| C=NN(CC)/C(CC)=N\O | 292 ± 9 | 24 ± 3 |  |

C#CCOP(=O)(O)O

| product | barrier (kJ/mol) | reaction energy (kJ/mol) | kind |
|---|---|---|---|
| C=C=COP(=O)(O)O | 160 ± 2 | -1 ± 2 | [3,3] sigmatropic shift |
| C#CCOP(=O)([O-])[OH2+] | 189 ± 2 | 136 ± 2 | [1,3] hydrogen shift |
| C=C1COP(=O)(O)O1 | 230 ± 2 | -94 ± 2 |  |
| O[PH]1(O)OC=C=CO1 | 405 ± 3 | 273 ± 2 |  |

CCP1CCSC1O

| product | barrier (kJ/mol) | reaction energy (kJ/mol) | kind |
|---|---|---|---|
| CCP(C=O)CCS | 198 ± 2 | 47 ± 2 |  |
| CCP(C=S)CCO | 289 ± 2 | 71 ± 2 |  |
| C=CP(CC)C(O)S | 316 ± 2 | 81 ± 2 |  |
| CCPCCSC=O | 333 ± 2 | 26 ± 2 |  |

C=CSS/C(C)=C(/C=N)CS

| product | barrier (kJ/mol) | reaction energy (kJ/mol) | kind |
|---|---|---|---|
| CC(=S)C(C=N)(CS)CC=S | 110 ± 3 | 27 ± 3 | [3,3] sigmatropic shift |
| C=CSS[C@H]1C[C@]1(C=N)CS | 300 ± 9 | 39 ± 3 |  |

CNN(C)C(C)(C)C

| product | barrier (kJ/mol) | reaction energy (kJ/mol) | kind |
|---|---|---|---|
| C=N.CNC(C)(C)C | 272 ± 2 | -9 ± 2 |  |
| C=NC(C)(C)C.CN | 287 ± 2 | -22 ± 2 | loss of methylamine |
| C=C(C)C.CNNC | 307 ± 2 | 87 ± 2 |  |
| CNN(C)CC(C)C | 472 ± 2 | 4 ± 2 |  |